Lowest calculated barriers found (electronic energies, gas phase; products apart, ions in contact; closed-shell steps only; from a machine-learned potential, ±0.02 eV)

Start: C/C=C(O)/C=C(/F)C(C)C#N

| product | reaction energy (eV) | barrier (eV) |
|---|---|---|
| C[C@@H]1C(O)=C1[C@H](F)[C@H](C)C#N | 1.37 | 3.34 |

* * *

Start: N[C@@H]1CNCC[C@@H]1Cl

| product | reaction energy (eV) | barrier (eV) |
|---|---|---|
| Cl.NC1C=CCNC1 | 0.93 | 2.40 |
| N[C@@H]1CNC[C@H](Cl)C1 | 0.05 | 2.86 |
| N[C@@H]1CNC[C@@H]1CCl | 0.34 | 2.93 |
| NC1=CCC[NH2+]C1.[Cl-] | 0.17 | 2.94 |
| ClC1C=CNCC1.N | 0.45 | 3.28 |
| C=NC[C@@H](N)[C@H](C)Cl | 0.69 | 4.87 |
| CNCCC(Cl)C=N | 0.91 | 5.21 |

* * *

Start: OC#CN1COC=CO1

| product | reaction energy (eV) | barrier (eV) |
|---|---|---|
| O=CC1OCN=C=C1O | -1.67 | 0.52 |